Calculated reactions, lowest barriers found (electronic energies, gas phase; products apart)

{"reactant": "CC(S)N(C=O)CO", "reactions_kj_mol": [{"product": "C=O.CC(S)/N=C/O", "barrier": 139, "reaction_energy": 127, "error": 2, "type": "loss of formaldehyde"}, {"product": "CC=S.O/C=N/CO", "barrier": 154, "reaction_energy": 135, "error": 2}, {"product": "CC=S.O=CNCO", "barrier": 195, "reaction_energy": 77, "error": 2}, {"product": "CC([S-])[NH+](C=O)CO", "barrier": 206, "reaction_energy": 154, "error": 2, "type": "[1,3] hydrogen shift"}, {"product": "C=O.CC(S)NC=O", "barrier": 252, "reaction_energy": 80, "error": 2, "type": "loss of formaldehyde"}, {"product": "C[C@@H](S)N1CO[C@@H]1O", "barrier": 283, "reaction_energy": 108, "error": 2}, {"product": "C.O=CN(C=S)CO", "barrier": 359, "reaction_energy": 43, "error": 9, "type": "loss of methane"}]}